[1,2] hydrogen shift, calculated (electronic energies, gas phase; closed-shell steps only; machine-learned potential)

reaction energy in kJ/mol
[NH2+]=CC(F)=C=C[O-] | N/C=C(\F)C=C=O | -169 ± 2
CCC(CC)/C(N)=C/S | CCC(CC)C(=[NH2+])C[S-] | +62 ± 3
CC/N=C(/CN=S)SCCCl | CC/N=C(/C=[NH+]\[S-])SCCCl | -46 ± 9
[N-]=[N+]=NCC(=O)CF | N#[N+]/N=C\C([O-])CF | +145 ± 2
CC(C)C1=NCN1 | CC(C)C1=[NH+][CH-]N1 | +151 ± 2
CCCCOC#CN | CCCCO[C]C=N | +64 ± 2
CC1(C)C=CC2=NCOC21 | CC1(C)C=C[C-]2[NH+]=COC21 | +168 ± 3
[SiH3]P1CC2(CC=NC2)C1 | [SiH3]P1CC2(C[C]NC2)C1 | +140 ± 3
CC1=NN(C)C=CC1 | CC1C=C[CH-][N+](C)=N1 | +79 ± 2
C=C1C[SiH2]CSC1(C)CC | C=C1C[SiH2][CH-][SH+]C1(C)CC | +195 ± 3